Easiest reactions found, calculated (gas phase, no zero-point energy; products apart; closed-shell steps only; from a machine-learned potential)

N#C/C=C/[C@@H](O)[C@H]1CO1
→ N#C/C=C/C(O)=C\CO: barrier 2.72 ± 0.03 eV, energy change -0.73 ± 0.03 eV
→ CC(=O)C(O)/C=C/C#N: barrier 2.74 ± 0.09 eV, energy change -1.28 ± 0.03 eV
→ N#C/C=C/C(O)CC=O: barrier 2.93 ± 0.09 eV, energy change -1.04 ± 0.03 eV
→ C1CO1.N#C/C=C/C=O: barrier 3.80 ± 0.03 eV, energy change 0.81 ± 0.03 eV
→ C=CC#N.O=CC1CO1: barrier 4.04 ± 0.03 eV, energy change 0.77 ± 0.03 eV